Calculated reaction path (gas phase, no zero-point energy; ±0.6 kcal/mol)

O=C([SiH3])CC(=O)B(O)O → O=C1CC(B(O)O)O[SiH2]1

Start (Å)
O 0.6 2.8 -0.1
C 0.9 1.6 -0.1
C -0.0 0.7 0.7
C -0.3 -0.6 -0.0
O 0.4 -1.0 -0.8
Si 2.5 1.0 -1.0
B -1.7 -1.4 0.3
O -2.6 -0.7 1.0
O -1.8 -2.6 -0.2
H 0.5 0.4 1.6
H -0.9 1.3 1.0
H 2.1 0.7 -2.4
H 3.0 -0.2 -0.3
H 3.4 2.1 -0.9
H -3.4 -1.1 1.2
H -2.6 -3.1 0.0

Saddle point (Å), 44.6 kcal/mol above the start
O 0.7 3.3 -0.2
C 0.5 2.1 -0.2
C -0.5 1.3 0.6
C -0.3 -0.1 -0.1
O -0.4 0.1 -1.4
Si 1.6 0.7 -1.1
B -0.8 -1.5 0.4
O -2.1 -1.5 0.8
O 0.0 -2.5 0.4
H -0.3 1.3 1.6
H -1.5 1.6 0.4
H 1.8 0.1 -2.4
H 1.1 -0.3 0.1
H 3.0 0.9 -0.5
H -2.5 -2.3 1.1
H -0.3 -3.4 0.6

Product (Å), -33.2 kcal/mol from the start
O 1.0 3.1 0.2
C 0.8 2.0 -0.1
C -0.2 1.1 0.6
C 0.2 -0.4 0.4
O 0.7 -0.5 -1.0
Si 1.5 0.9 -1.5
B -0.9 -1.4 0.5
O -2.1 -1.1 -0.0
O -0.6 -2.6 1.2
H -0.2 1.3 1.7
H -1.2 1.2 0.2
H 1.1 1.3 -2.9
H 1.1 -0.6 1.0
H 3.0 0.8 -1.4
H -2.8 -1.8 -0.0
H -1.3 -3.3 1.2

Changing bonds at start, saddle and product (Å; atoms numbered as listed): Si6–H13 1.47, 1.63, 2.97; C4–H13 3.41, 1.43, 1.09; O5–Si6 2.82, 2.05, 1.65


C[SiH2]C1=NC(=C=C=O)C=N1 → C[SiH2]n1c#[n+]cc1C#C[O-] ([1,2] shift of a group)

Start (Å)
C 2.6 -1.6 0.3
Si 0.8 -1.6 0.9
C -0.0 -0.1 0.4
N -1.2 -0.0 -0.3
C -1.4 1.3 -0.5
C -2.5 1.9 -1.1
C -3.5 1.3 -1.8
O -4.5 1.1 -2.3
C -0.3 2.1 0.2
N 0.5 1.2 0.7
H 2.6 -1.6 -0.8
H 3.1 -2.5 0.6
H 3.1 -0.7 0.6
H 0.8 -1.6 2.4
H 0.1 -2.8 0.4
H -0.2 3.1 0.2

Saddle point (Å), 38.8 kcal/mol above the start
C 2.2 -1.6 0.5
Si 0.4 -1.3 0.8
C 0.4 0.7 1.1
N -0.6 0.3 0.4
C -1.1 1.3 -0.5
C -2.0 1.2 -1.4
C -2.8 0.3 -1.8
O -3.6 -0.3 -2.4
C -0.2 2.4 -0.1
N 0.7 2.1 0.8
H 2.5 -1.2 -0.4
H 2.3 -2.7 0.4
H 2.8 -1.3 1.3
H -0.1 -1.7 2.1
H -0.3 -2.1 -0.2
H -0.2 3.4 -0.6

Product (Å), 24.8 kcal/mol from the start
C 1.8 -1.9 0.3
Si 0.1 -1.3 0.7
C 0.8 1.2 1.4
N 0.0 0.5 0.5
C -0.7 1.3 -0.3
C -1.6 1.1 -1.3
C -2.2 0.0 -1.9
O -2.8 -0.7 -2.5
C -0.2 2.7 0.1
N 0.6 2.6 1.0
H 2.1 -1.6 -0.7
H 1.8 -3.0 0.3
H 2.5 -1.5 1.0
H -0.4 -1.6 2.0
H -0.9 -1.8 -0.3
H -0.6 3.6 -0.3

Bond lengths, start to saddle to product (Å; atoms in order): Si2–C3 1.88, 2.05, 2.68; Si2–N4 2.84, 1.91, 1.78


C[C@@](CF)([SiH2]S)[C@H](N)S → C[C@@](CF)([SiH2]S)[C@H]([NH3+])[S-] ([1,3] hydrogen shift)

Start (Å)
C 0.7 1.5 -0.5
C -0.1 0.3 -0.1
C -1.5 0.7 -0.1
F -2.4 -0.4 0.1
Si 0.3 -1.1 -1.4
S -0.1 -0.4 -3.4
C 0.4 -0.3 1.3
N -0.1 -1.5 1.7
S 0.2 1.0 2.6
H 1.8 1.3 -0.5
H 0.4 1.9 -1.5
H 0.6 2.3 0.2
H -1.8 1.1 -1.1
H -1.7 1.4 0.7
H -0.6 -2.3 -1.2
H 1.7 -1.5 -1.3
H 0.9 0.5 -3.4
H 1.5 -0.4 1.2
H 0.3 -2.3 1.2
H -1.1 -1.6 1.6
H 0.4 0.1 3.6

Saddle point (Å), 25.9 kcal/mol above the start
C 0.8 1.5 -0.5
C -0.0 0.3 -0.1
C -1.5 0.7 -0.0
F -2.3 -0.4 0.2
Si 0.3 -1.1 -1.4
S -0.3 -0.5 -3.4
C 0.5 -0.2 1.2
N -0.2 -1.3 1.8
S 0.4 1.0 2.7
H 1.8 1.3 -0.6
H 0.4 1.9 -1.5
H 0.7 2.3 0.2
H -1.8 1.1 -1.0
H -1.6 1.4 0.8
H -0.5 -2.3 -1.1
H 1.7 -1.4 -1.3
H 0.7 0.4 -3.5
H 1.6 -0.4 1.1
H 0.4 -2.2 1.9
H -1.1 -1.5 1.4
H -0.2 -0.6 2.9

Product (Å), 14.9 kcal/mol from the start
C 0.9 1.5 -0.5
C 0.0 0.3 -0.1
C -1.4 0.8 -0.1
F -2.3 -0.3 0.1
Si 0.4 -1.0 -1.3
S -0.4 -0.7 -3.3
C 0.5 -0.1 1.4
N -0.4 -1.3 1.8
S 0.2 1.1 2.6
H 2.0 1.3 -0.4
H 0.7 1.9 -1.5
H 0.7 2.4 0.2
H -1.7 1.2 -1.1
H -1.6 1.5 0.7
H -0.2 -2.3 -0.9
H 1.9 -1.2 -1.4
H 0.5 0.3 -3.5
H 1.5 -0.4 1.3
H -0.2 -2.2 1.3
H -1.3 -1.0 1.7
H -0.1 -1.4 2.8

Changing bonds at start, saddle and product (Å; atoms numbered as listed): S9–H21 1.34, 1.67, 2.56; N8–H21 2.55, 1.29, 1.02